Calculated relative energies of isomers, kcal/mol (gas phase, no zero-point energy; best shapes found)

O=CPC[SiH2]O  0.0
O=C(O)PC[SiH3]  19.2 ± 0.4
OC(O)=PC[SiH3]  39.1 ± 0.4

CC1=N[C@@H](OC=O)S[C@H]1O  0.0
C[C@]1(OC=O)N=CS[C@H]1O  0.4 ± 0.7
C[C@]12N=CS[C@H]1O[C@@H](O)O2  1.5 ± 0.7
CC(C=O)(NC=S)OC=O  7.5 ± 0.7
CC(C=O)(/N=C\S)OC=O  17.1 ± 0.7

CCCOP  0.0
OCCCP  7.4 ± 0.3
O[PH2]1CCC1  20.8 ± 0.4

O[C@H]1[C@@H]2C[SiH2][C@H]1C(=S)C2  0.0
O=CC1[SiH2]CCCC1=S  2.2 ± 0.6
O=CC1C[SiH2]CC(=S)C1  3.0 ± 0.6
O=CC1C[SiH2]C=C(S)C1  3.9 ± 0.6
O[C@H]1[C@H]2C=C(S)[C@@H]1[SiH2]C2  6.1 ± 0.6
OC1=CC(=S)CC1C[SiH3]  8.4 ± 0.6
S[C@@]12C[C@H]3C[SiH2][C@@H]1[C@H]3O2  22.4 ± 0.6
O[C@@H]1C2=C(S)C[C@H]1C[SiH2]2  37.0 ± 0.6